Computed barriers and reaction energies (electronic energies, gas phase; reactants and products apart; closed-shell steps only; from a machine-learned potential)

C=[C:1]=C[CH:2]1N[N:3]1[CH2:4]C → C=[CH:1]/C=[CH:2]/N/[N:3]=[CH:4]/C (rearrangement): broken C2-N3, C4-H5; formed C1-H5; ΔE = -30.8 ± 0.6 kcal/mol, barrier 54.4 ± 0.6 kcal/mol

C=C=CC1[NH:1][N:2]1[CH2:3]C → C=C=CC([NH2:1])/[N:2]=[CH:3]/C (rearrangement): broken N1-N2, C3-H4; formed N1-H4; ΔE = -30.8 ± 0.6 kcal/mol, barrier 56.4 ± 2.1 kcal/mol

CC[N:5]1[CH:3]([CH:2]=C=[CH2:1])[NH:4]1 → CC[N:5]([CH2:1]C#[CH:2])[CH:3]=[NH:4] (rearrangement): broken C2-C3, N4-N5; formed C1-N5; ΔE = -30.3 ± 0.6 kcal/mol, barrier 63.5 ± 0.6 kcal/mol

CCN1[CH:2](C=C=[CH2:1])[NH:3]1 → CCN(/[CH:2]=C/C#[CH:1])[NH2:3] (rearrangement): broken C1-H4, C2-N3; formed N3-H4; ΔE = -8.1 ± 0.6 kcal/mol, barrier 76.8 ± 0.6 kcal/mol

CCN(S)[OH:3].S[C:2](C1CC1)=[CH2:1] → CCN(S)[O:3][C:2](S)(C1CC1)[CH3:1] (addition): broken O3-H4; formed C1-H4, C2-O3; ΔE = -17.9 ± 0.8 kcal/mol, barrier 47.6 ± 0.8 kcal/mol

CCN(S)[OH:3].S[C:2](C1CC1)=[CH2:1] → CCN(S)[O:3][CH2:1][CH:2](S)C1CC1 (addition): broken O3-H4; formed C1-O3, C2-H4; ΔE = -14.9 ± 0.8 kcal/mol, barrier 59.4 ± 0.8 kcal/mol

CC(=C(F)C=[CH2:1])[CH3:2] → CC(/C(F)=C\[CH3:1])=[CH2:2] ([1,5] hydrogen shift): broken C2-H3; formed C1-H3; ΔE = 2.8 ± 0.5 kcal/mol, barrier 41.1 ± 0.5 kcal/mol

C[C:2](C)=C(F)C=[CH2:1] → C[C:2]1(C)C(F)=C[CH2:1]1 (ring closure (ring of 4)): formed C1-C2; ΔE = 9.8 ± 0.5 kcal/mol, barrier 48.0 ± 0.5 kcal/mol

C=C[C:1](F)=[C:2](C)[CH3:3] → C=C[C@:1]1(F)[C@H:2](C)[CH2:3]1 (rearrangement): broken C3-H4; formed C1-C3, C2-H4; ΔE = 13.4 ± 0.5 kcal/mol, barrier 75.8 ± 0.5 kcal/mol

CC(=C(F)C=[CH2:1])[CH3:2] → CC(/C(F)=C/[CH3:1])=[CH2:2] ([1,5] hydrogen shift): broken C2-H3; formed C1-H3; ΔE = -1.2 ± 0.5 kcal/mol, barrier 75.8 ± 0.5 kcal/mol

C=[CH:1][C:2](=C(C)C)[F:3] → C=[C:1]=[C:2]=C(C)C.[FH:3] (loss of hydrogen fluoride): broken C1-H4, C2-F3; formed F3-H4; ΔE = 34.5 ± 0.5 kcal/mol, barrier 81.8 ± 0.5 kcal/mol

NCOC[OH:3].OC1C[C:2](=[CH2:1])N1 → NCOC[O:3][C@@:2]1([CH3:1])C[C@@H](O)N1 (addition): broken O3-H4; formed C1-H4, C2-O3; ΔE = -16.0 ± 0.8 kcal/mol, barrier 48.1 ± 0.8 kcal/mol

CO[CH:3](O)C#[N:4].OC1([N:2]=[CH2:1])CC1 → CO[C:3](O)=C=[N:4][CH2:1][NH:2]C1(O)CC1 (addition): broken C3-H5; formed C1-N4, N2-H5; ΔE = 13.4 ± 0.9 kcal/mol, barrier 39.6 ± 0.8 kcal/mol

C=NC1([OH:1])CC1.COC(O)[C:2]#[N:3] → C=NC1([O:1][C:2](C(O)OC)=[NH:3])CC1 (addition): broken O1-H4; formed O1-C2, H4-N3; ΔE = -13.2 ± 0.8 kcal/mol, barrier 48.7 ± 0.8 kcal/mol

CC[C@@H]1N=C[C@@:1]([NH2:2])([OH:3])CO1 → CCC1N=C[C:1](=[O:3])CO1.[NH3:2] (loss of ammonia): broken C1-N2, O3-H4; formed N2-H4; ΔE = 11.3 ± 0.7 kcal/mol, barrier 40.3 ± 0.7 kcal/mol

CC[C@@H]1N=C[C@@:1]([NH2:2])([OH:3])CO1 → CCC1N=C[C:1](=[NH:2])CO1.[OH2:3] (loss of water): broken C1-O3, N2-H4; formed O3-H4; ΔE = 13.1 ± 0.7 kcal/mol, barrier 55.4 ± 0.7 kcal/mol

N[C@]1(O)CO[C@H:3]([CH2:2][CH3:1])N=[CH:4]1 → NC1(O)CO[CH:3]=N[CH2:4]1.[CH2:1]=[CH2:2] (loss of ethylene): broken C1-H5, C2-C3; formed C4-H5; ΔE = 21.7 ± 0.7 kcal/mol, barrier 60.5 ± 0.7 kcal/mol

CC[C@H]1OC[C@](N)([OH:3])[CH:2]=[N:1]1 → CC[C@H]1OC[C@@]2(N)[C@@H:2]([NH:1]1)[O:3]2 (rearrangement): broken O3-H4; formed N1-H4, C2-O3; ΔE = 15.3 ± 0.7 kcal/mol, barrier 73.1 ± 0.7 kcal/mol

C[CH2:1][C@H:2]1OC[C@](N)(O)C=[N:3]1 → C/[CH:1]=[CH:2]/OCC(N)(O)C=[NH:3] (rearrangement): broken C1-H4, C2-N3; formed N3-H4; ΔE = 18.8 ± 0.7 kcal/mol, barrier 73.8 ± 0.7 kcal/mol

CC[C@@H]1N=[CH:1][C@@:2](N)([OH:3])CO1 → CCC(N=[CH2:1])OC[C:2](N)=[O:3] (rearrangement): broken C1-C2, O3-H4; formed C1-H4; ΔE = -2.4 ± 0.7 kcal/mol, barrier 76.2 ± 0.7 kcal/mol

C1=[C:2]([OH:1])[C:3]12CC2.C1CC2(C1)CO2 → C(=[C:2]=[O:1])[CH:3]1CC1.C1CC2(C1)CO2 (exchange): broken O1-H4, C2-C3; formed C3-H4; ΔE = -49.9 ± 0.5 kcal/mol, barrier 31.1 ± 0.5 kcal/mol

CC(C)C1C(=[NH:4])[S:3][CH2:2]C=[C:1]1C → CC(C)[C@@H]1C(=[S:3])[NH:4][C@@:1]1(C)C=[CH2:2] ([3,3] sigmatropic shift): broken C2-S3; formed C1-N4; ΔE = 15.7 ± 0.8 kcal/mol, barrier 50.7 ± 0.8 kcal/mol

CC(C)C1C([CH3:1])=C[CH2:2][S:3]C1=[NH:4] → CC(C)C(C(C=[CH2:2])=[CH2:1])C(=[S:3])[NH2:4] (rearrangement): broken C1-H5, C2-S3; formed N4-H5; ΔE = 8.5 ± 0.8 kcal/mol, barrier 63.9 ± 2.1 kcal/mol

CC1=CC[S:1][C:2](=[NH:3])C1C(C)C → C/C(=C/C[SH:1])C(C(C)C)[C:2]#[N:3] (rearrangement): broken S1-C2, N3-H4; formed S1-H4; ΔE = 5.4 ± 0.8 kcal/mol, barrier 73.2 ± 0.8 kcal/mol

CC1=C[CH2:1][S:2][C:3](=N)[CH:4]1C(C)C → C/C(C=[CH2:1])=[CH:4]\C(C)C.N=[C:3]=[S:2] (retro-[4+2] cycloaddition): broken C1-S2, C3-C4; ΔE = 23.6 ± 0.8 kcal/mol, barrier 80.9 ± 2.1 kcal/mol

CC1=CCS[C:1](=[NH:2])[CH:3]1C(C)C → C/C(=C/CS[C:1]#[N:2])[CH2:3]C(C)C (rearrangement): broken C1-C3, N2-H4; formed C3-H4; ΔE = 9.1 ± 0.8 kcal/mol, barrier 109.0 ± 2.1 kcal/mol